Lowest calculated barriers found (gas phase, no zero-point energy; products apart; closed-shell steps only; machine-learned potential, ±0.03 eV)

Reactions of O=C1COCNO1

| product | barrier (eV) | reaction energy (eV) |
|---|---|---|
| O=C1COC[NH+]1[O-] | 1.46 | 1.33 |
| NC1OCC(=O)O1 | 2.54 | -2.07 |
| N=COCC(=O)O | 2.57 | -1.88 |
| C=NOC(=O)CO | 2.63 | -0.06 |
| OC1=COCNO1 | 3.22 | 0.83 |


Reactions of C=CCOC/C=C/OC(C)=O

| product | barrier (eV) | reaction energy (eV) |
|---|---|---|
| C=CCOCC=C=O.CC=O | 3.33 | 1.22 |


Reactions of C=CC(=C)N(S)C(N)[SiH3]

| product | barrier (eV) | reaction energy (eV) |
|---|---|---|
| C=C/C(C)=N/S.N=C[SiH3] | 1.51 | 0.42 |
| C/C=C1\C[SiH2]C(N)N1S | 2.29 | -1.21 |
| C/C=C1/C[SiH2]C(N)N1S | 2.39 | -1.06 |
| C=CC(=C)NS.N=C[SiH3] | 2.39 | 0.72 |
| CC1=CC[SiH2]C(N)N1S | 2.58 | -1.23 |
| C=CC(=C)NS.NC=[SiH2] | 2.77 | 1.45 |